Lowest calculated barriers found (gas phase, electronic energies; products apart)

Reactions of N#CC1CO1
* N#CCC=O, barrier 54 ± 2 kcal/mol   reaction energy -25 ± 1 kcal/mol
* CC(=O)C#N, barrier 64 ± 2 kcal/mol   reaction energy -26 ± 1 kcal/mol
* N=C=C1CO1, barrier 110 ± 1 kcal/mol   reaction energy 40 ± 1 kcal/mol
Reactions of CC(=O)OC1CO1
* CC(=O)OCC=O, barrier 36 ± 1 kcal/mol   reaction energy -19 ± 1 kcal/mol
* C=C=O.O=CCO, barrier 58 ± 1 kcal/mol   reaction energy 18 ± 1 kcal/mol
* CC(=O)OC(C)=O, barrier 59 ± 2 kcal/mol   reaction energy -34 ± 1 kcal/mol
* CC(=O)COC=O, barrier 68 ± 1 kcal/mol   reaction energy -19 ± 1 kcal/mol
* C=C=O.OC1CO1, barrier 75 ± 1 kcal/mol   reaction energy 37 ± 1 kcal/mol
* C=C(O)OC1CO1, barrier 75 ± 1 kcal/mol   reaction energy 25 ± 1 kcal/mol